Easiest reactions found, calculated (gas phase, electronic energies)

Reactions of C=CC1=CCC=C1Cl

| product | reaction energy (kcal/mol) | barrier (kcal/mol) |
|---|---|---|
| C=CC1=C(Cl)C=CC1 | -3.5 ± 0.6 | 28.4 ± 0.6 |
| C=CC1=C(Cl)CC=C1 | -2.5 ± 0.6 | 31.0 ± 0.6 |
| ClC1=CCC2CC=C12 | 26.2 ± 0.6 | 49.9 ± 0.6 |
| ClC1=C2[C@H]3C[C@@H]1C[C@@H]23 | 68.8 ± 2.1 | 88.7 ± 0.6 |